Ring closure (ring of 4), calculated barrier (gas phase, no zero-point energy; closed-shell steps only; ±0.6 kcal/mol)

barrier in kcal/mol
C=C(CCC)C(C)=S>>CCCC1=C(C)SC1  31
C=C(O)/C(CS)=C(\Br)CF>>OC1=C(CS)C(Br)(CF)C1  39
C=C/C(O)=C/CCl>>OC1=CCC1CCl  47
C=C/C(=N\OC)OC>>COC1=CCN1OC  70
C=C1CCC(C)(Cl)C1=O>>CC1(Cl)CCC2=C1OC2  71
O=C1C=CCOC1=O>>O=C1OCC2C=C1O2  87